Partners for C=CCC(=O)O: lowest computed barriers found (gas phase, no zero-point energy; relative to separate molecules; closed-shell steps only; from a machine-learned potential, ±0.5 kcal/mol)

| partner | products | barrier (kcal/mol) | reaction energy (kcal/mol) |
|---|---|---|---|
| trimethylamine | CCC(CC(=O)O)N(C)C | 78 | -25 |
| aniline | NC1=C[C@@H]2C=C[C@H]1C[C@@H]2CC(=O)O | 37 | -1 |
| methylamine | C=CCC(O)(O)NC | 32 | -1 |
| hydrogen fluoride | C=CCC(O)(O)F | 33 | -1 |
| silane | C=CCC(O)O[SiH3] | 40 | -25 |
| furan | O=C(O)C[C@@H]1C[C@H]2C=C[C@@H]1O2 | 23 | -15 |
| 2-methoxybutadiene | C=C(OC)C(C)C/C=C/C(=O)O | 32 | -26 |
| imidazole | C=CCC(=O)OC1N=CCN1 | 39 | 11 |